Calculated reactions, lowest barriers found (electronic energies, gas phase; relative to separate molecules; products apart, ions in contact; closed-shell steps only; machine-learned potential)

reaction, barrier, reaction energy (kcal/mol)
B/C=C(N)/C(=C\F)CN >> BCC(=N)/C(=C\F)CN  49 ± 1  8 ± 1
B/C=C(N)/C(=C\F)CN >> B[C@@H]1C(N)=C(CN)[C@@H]1F  50 ± 1  14 ± 1
B/C=C(N)/C(=C\F)CN >> NC/C(=C/F)C1(N)BC1  66 ± 1  28 ± 1
B/C=C(N)/C(=C\F)CN >> BCC1(N)NC/C1=C/F  67 ± 1  25 ± 1
B/C=C(N)/C(=C\F)CN >> B/C=C(\N)C1(CF)CN1  80 ± 1  7 ± 1
B/C=C(N)/C(=C\F)CN >> NC/C(CF)=C1\C2[BH2-][NH+]12  83 ± 2  29 ± 1
B/C=C(N)/C(=C\F)CN >> B/C=C(N)/C=C\F.C=N  104 ± 1  23 ± 1
C/C=N/C(N)=S.NSCCCl >> C[C@@H](/N=C(/N)S)[C@H](Cl)CSN  43 ± 1  -9 ± 1
C/C=N/C(N)=S.NSCCCl >> CC/N=C(/N)SC(Cl)CSN  60 ± 1  -6 ± 1
N=C1OCC2=NCC1(N)S2 >> N=C1CN=C2COC1(N)S2  23 ± 1  5 ± 1
C1=CC=CN=1.N#CCC#N >> N#CCC1=NC2C=NC1=C2  29 ± 2  8 ± 2
CC1C(=S)C1=C1CC1 >> C=C1CSC2=C1C2C  38 ± 1  -11 ± 1
CC1=CCNN1.CNC(N)SN >> CN[C@@H](N)SN[C@]1(C)CCNN1  43 ± 1  -19 ± 1
N[C@@H](Br)[C@H]1CCO1 >> [Br-].[NH2+]=CC1CCO1  18 ± 1  12 ± 1
N[C@@H](Br)[C@H]1CCO1 >> N[C@@H]1OCC[C@@H]1Br  36 ± 1  -18 ± 1
N[C@@H](Br)[C@H]1CCO1 >> C=C.NC(Br)C=O  67 ± 1  9 ± 1
N[C@@H](Br)[C@H]1CCO1 >> C=CC(N)Br.C=O  69 ± 2  13 ± 1
N[C@@H](Br)[C@H]1CCO1 >> OCCC1[NH2+][C-]1Br  78 ± 1  47 ± 1
CC/C(=C/O)NP >> CCC(=N)C=O.P  58 ± 2  15 ± 1
CC/C(=C/O)NP >> CC/C(C=O)=N/P.[H][H]  79 ± 1  28 ± 1